Lowest calculated barriers found (electronic energies, gas phase; relative to separate molecules; machine-learned potential, ±0.6 kcal/mol)

Reactant: CN(C)/C=C\C=O.CS
Product: CSC(/C=C/O)N(C)C
Barrier: 35.3 kcal/mol
Reaction energy: -7.4 kcal/mol

Reactant: CN(C)/C=C\C=O.CS
Product: CN(C)C(/C=C\O)CS
Barrier: 42.8 kcal/mol
Reaction energy: -11.2 kcal/mol